Computed activation energies (gas phase, no zero-point energy; relative to the pair in contact; ±1.1 kcal/mol)

C=[O+]C.OCc1ccc(C(F)(F)F)cc1
* C/[O+]=C\C1C=C(C(F)(F)F)CC=C1CO, barrier 41.0 kcal/mol  (addition)
* C=O.CF.OCc1ccc([C+](F)F)cc1, barrier 61.0 kcal/mol  (loss of fluoromethane)